[R]C=C=O with 1,3-butadiene ([4+2] cycloaddition): computed barriers for 5 substituents R (electronic energies, gas phase; relative to separate molecules; lowest routes found; from a machine-learned potential)

R = 2-thienyl: C=CC=C.O=C=Cc1cccs1 → O=C1CC=CCC1c1cccs1

R,barrier / kJ/mol,reaction energy / kJ/mol
acetoxy,108 ± 9,-235 ± 2
acetyl,114 ± 9,-171 ± 2
2-furyl,109 ± 9,-190 ± 2
2-thienyl,108 ± 9,-194 ± 4
2-oxopropyl,128 ± 2,-208 ± 2